Lowest calculated barriers found (gas phase, electronic energies; reactants and products apart; closed-shell steps only)

reactant: C=C[C@@](C)(C=O)C1=C[C@H]1C
product: C=C[C@@]1(C)[C@H](O)[C@@]12C=C2C
barrier: 58.6 ± 0.5 kcal/mol
reaction energy: 21.2 ± 0.4 kcal/mol

reactant: C=C[C@@](C)(C=O)C1=C[C@H]1C
product: CC1=C[C@@]12[C@H](C)[C@@]2(C)C=O
barrier: 59.6 ± 0.4 kcal/mol
reaction energy: 4.3 ± 0.4 kcal/mol

reactant: C=C[C@@](C)(C=O)C1=C[C@H]1C
product: C=C/C(C)=C1C=C\1C.C=O
barrier: 63.8 ± 0.4 kcal/mol
reaction energy: 24.4 ± 0.4 kcal/mol

reactant: O=C(O)N(CCl)c1ccccc1
product: ClC/N=C1\C=CC=CC1.O=C=O
barrier: 45.0 ± 0.8 kcal/mol
reaction energy: 27.4 ± 0.8 kcal/mol

reactant: O=C(O)N(CCl)c1ccccc1
product: ClCNc1ccccc1.O=C=O
barrier: 45.1 ± 0.8 kcal/mol
reaction energy: -2.8 ± 0.8 kcal/mol

reactant: O=C(O)N(CCl)c1ccccc1
product: ClC/N=C1/C=CC=CC1.O=C=O
barrier: 63.5 ± 0.8 kcal/mol
reaction energy: 26.0 ± 0.8 kcal/mol

reactant: C/N=C1\CCN1.NO[C@@H]1C[C@@H]1Br
product: C/N=C(\CCN)NO[C@@H]1C[C@@H]1Br
barrier: 49.9 ± 0.8 kcal/mol
reaction energy: -23.7 ± 0.8 kcal/mol